Isomers by computed energy, kJ/mol (electronic energies, gas phase; best shapes found; ±3 kJ/mol)

isomer,energy
C=C1C(=N)O[C@H]2CCO[C@@H]12,0
C=C[C@@H]1O[C@H]2C[C@@H]1OC2=N,46
C=CC(/C=C\CO)N=C=O,48
C=C[C@@H]1OCC[C@@H]1OC#N,97

isomer,energy
COC(NSC)C(=O)S,0
COC(NSC)C(O)=S,14
CO/C(NSC)=C(/O)S,68